Addition, calculated barrier and reaction energy (gas phase, electronic energies; relative to separate molecules; closed-shell steps only; ±3 kJ/mol)

(barrier, reaction energy; kJ/mol)
C/C(C=O)=C/N.C=CN1NC1S → C/C(C=O)=C/NCCN1NC1S: 292, -76
C=C/N=N/C.FC1=CCNC1 → C=CN(NC)C1CNC=C1F: 125, -41
C=CCC1=CS1.CCSCO → CCSCOC(C)CC1=CS1: 220, -82
FC=C1NN1.OCC1=CNC1 → O/C=C1/CN[C@@H]1[C@H](F)C1NN1: 185, -190
C=CB1OC1N.CC/C(O)=N\N → CC[C@@](O)(N=N)[C@@H](C)B1O[C@H]1N: 130, -50
C[SiH](C)CO.S=C1NC1=S → C[SiH](C)COC1(S)NC1=S: 88, -72
NS/C(N)=C/O.OC#CS → NS[C@@H](N)[C@H](O)C(O)=C=S: 79, -156
C1=C2CCON12.C=C(S)S → S=C(S)CC12CCON1C2: 28, -306
CC1C=CPS1.O=c1[nH]c(Br)no1 → C[C@@H]1SPC[C@H]1n1c(Br)noc1=O: 197, -97
CCOCN=O.O=C1CNN1F → CCO/C=N/OC1(O)CNN1F: 141, -140